Reactions found by calculation (gas phase, electronic energies; reactants and products apart; closed-shell steps only; from a machine-learned potential)

O=N[C@@H:1]1[O:2][C@H:3]1Cl → Cl[CH:3]=[O:2].[O-][N+]#[CH:1] (retro-[2+1] cycloaddition): broken C1–O2, C1–C3; activation energy 24 ± 2 kcal/mol, energy change -11 ± 1 kcal/mol

Cl[C@@H:3]1O[C@H:2]1N=[O:1] → Cl[CH:3]1O[CH:2]=N[O:1]1 ([1,3] shift of a group): broken C2–C3; formed O1–C3; activation energy 39 ± 2 kcal/mol, energy change -42 ± 1 kcal/mol

O=[N:1][C@@H:2]1[O:3][C@H:4]1Cl → O=[N:1][CH:4](Cl)[CH:2]=[O:3] (rearrangement): broken N1–C2, O3–C4; formed N1–C4; activation energy 48 ± 2 kcal/mol, energy change -16 ± 1 kcal/mol

Cl[C@@H]1O[C@H:2]1N=[O:1] → ClC1O/[C:2]1=N/[OH:1] ([1,3] hydrogen shift): broken C2–H3; formed O1–H3; activation energy 63 ± 1 kcal/mol, energy change -4 ± 1 kcal/mol


C=CC(=[O:1])[CH:2](CC)[S:3][CH3:4] → C=C/C([OH:1])=[CH:2]/CC.[S:3]=[CH2:4] (fragmentation): broken C2–S3, C4–H5; formed O1–H5; activation energy 45 ± 1 kcal/mol, energy change 36 ± 1 kcal/mol

CS[CH:3]([C:2](=O)C=[CH2:1])[CH2:4]C → CS/[CH:3]=[CH:4]/C.O=[C:2]=C[CH3:1] (fragmentation): broken C2–C3, C4–H5; formed C1–H5; activation energy 67 ± 1 kcal/mol, energy change 28 ± 1 kcal/mol

C=CC(=[O:1])[CH:2](CC)SC → C=C/C([OH:1])=[C:2](/CC)SC ([1,3] hydrogen shift): broken C2–H3; formed O1–H3; activation energy 68 ± 1 kcal/mol, energy change 9 ± 1 kcal/mol

CS[CH:3]([C:2](=O)C=[CH2:1])[CH2:4]C → CS/[CH:3]=[CH:4]\C.O=[C:2]=C[CH3:1] (fragmentation): broken C2–C3, C4–H5; formed C1–H5; activation energy 71 ± 1 kcal/mol, energy change 29 ± 1 kcal/mol

CSC(C[CH3:3])C(=O)[CH:2]=[CH2:1] → CS[C@@H]1C[CH2:3][C@@H:2]([CH3:1])C1=O (rearrangement): broken C3–H4; formed C1–H4, C2–C3; activation energy 72 ± 2 kcal/mol, energy change -17 ± 1 kcal/mol


C[C:3](N)(C=[S:4])[CH2:2]C#[CH:1] → C/[C:3](N)=C\[S:4][CH:1]=C=[CH2:2] ([3,3] sigmatropic shift): broken C2–C3; formed C1–S4; activation energy 28 ± 1 kcal/mol, energy change -3 ± 1 kcal/mol

C[C:3](C=S)([CH2:2]C#[CH:1])[NH2:4] → C(=[CH2:1])=[CH2:2].C[C:3](C=S)=[NH:4] (fragmentation): broken C2–C3, N4–H5; formed C1–H5; activation energy 44 ± 1 kcal/mol, energy change 17 ± 1 kcal/mol

CC(N)([CH2:2]C#[CH:1])[CH:3]=[S:4] → CC1(N)[CH:2]=C=[CH:1][S:4][CH2:3]1 (rearrangement): broken C2–H5; formed C1–S4, C3–H5; activation energy 52 ± 1 kcal/mol, energy change 3 ± 1 kcal/mol

N[C:3](C=S)([CH2:2]C#[CH:1])[CH3:4] → C(=[CH2:1])=[CH2:2].N[C:3](C=S)=[CH2:4] (fragmentation): broken C2–C3, C4–H5; formed C1–H5; activation energy 54 ± 1 kcal/mol, energy change 16 ± 1 kcal/mol


N=C1C[CH:1]=[N:2]C1.S/N=C/C(=[CH2:3])[SH:4] → N=C1C[CH:1]([CH2:3]C(/C=N/S)=[S:4])[NH:2]C1 (addition): broken S4–H5; formed C1–C3, N2–H5; activation energy 10 ± 1 kcal/mol, energy change -19 ± 1 kcal/mol

C1=NC[C:2](=[NH:1])C1.S/N=C/C(=[CH2:3])[SH:4] → S/N=C/C([CH2:3][C:2]1([NH2:1])CC=NC1)=[S:4] (addition): broken S4–H5; formed N1–H5, C2–C3; activation energy 11 ± 1 kcal/mol, energy change -20 ± 1 kcal/mol

C1=NC[C:2](=[NH:1])C1.S/N=C/C(=[CH2:3])[SH:4] → S/N=C/C([CH2:3][NH:1][CH:2]1CC=NC1)=[S:4] (addition): broken S4–H5; formed N1–C3, C2–H5; activation energy 31 ± 2 kcal/mol, energy change -11 ± 1 kcal/mol


CCC(F)(CC)[O:1][CH2:2][CH2:3]S → CCC(F)(CC)[OH:1].S[CH:3]=[CH2:2] (fragmentation): broken O1–C2, C3–H4; formed O1–H4; activation energy 68 ± 1 kcal/mol, energy change 15 ± 1 kcal/mol

CCC(F)(CC)O[CH2:1][CH2:2][SH:3] → CCC(F)(CC)O[CH:1]=[CH2:2].[SH2:3] (loss of hydrogen sulfide): broken C1–H4, C2–S3; formed S3–H4; activation energy 78 ± 1 kcal/mol, energy change 22 ± 1 kcal/mol

CCC(F)(CC)O[CH2:1][CH2:2][SH:3] → CCC(F)(CC)O[CH3:1].[CH2:2]=[S:3] (fragmentation): broken C1–C2, S3–H4; formed C1–H4; activation energy 83 ± 1 kcal/mol, energy change 29 ± 1 kcal/mol

CC[C:1](F)(CC)[O:2][CH2:3]CS → CC[CH:1](F)CC.SC[CH:3]=[O:2] (fragmentation): broken C1–O2, C3–H4; formed C1–H4; activation energy 97 ± 2 kcal/mol, energy change 15 ± 1 kcal/mol


O=[C:1]1[O:2][N:3]2[S:4][CH:5]2[S:6]1 → O=[C:1]=[O:2].[N:3](=[S:4])[CH:5]=[S:6] (loss of carbon dioxide): broken C1–S6, O2–N3, S4–C5; activation energy 22 ± 1 kcal/mol, energy change -23 ± 2 kcal/mol

O=C1O[N:1]2[S:2][CH:3]2S1 → O=c1o[n:1][c:3]([SH:2])s1 (rearrangement): broken N1–S2, C3–H4; formed S2–H4; activation energy 34 ± 2 kcal/mol, energy change -28 ± 1 kcal/mol

O=[C:1]1SC2[N:3]([O:2]1)[S:4]2 → O=[C:1]1SC([N:3]=[O:2])[S:4]1 (rearrangement): broken C1–O2, N3–S4; formed C1–S4; activation energy 39 ± 1 kcal/mol, energy change 1 ± 1 kcal/mol

O=[C:1]1ON2[S:2][CH:3]2[S:4]1 → O=[C:1]1ON([CH:3]=[S:4])[S:2]1 (rearrangement): broken C1–S4, S2–C3; formed C1–S2; activation energy 43 ± 1 kcal/mol, energy change 5 ± 1 kcal/mol


BrC[N:3]1C=[C:2]1[OH:1].C1C[O:5][S:4]O1 → BrC[N:3](C=[C:2]=[O:1])[S:4]OCC[OH:5] (two become one): broken O1–H6, C2–N3, S4–O5; formed N3–S4, H6–O5; activation energy -1 ± 1 kcal/mol, energy change -78 ± 1 kcal/mol


C[C@]1(O)[C@H:1]2[CH2:2][CH2:3][C@@H:4]12 → CC(O)([CH:1]=[CH2:2])[CH:4]=[CH2:3] (rearrangement): broken C1–C4, C2–C3; activation energy 49 ± 1 kcal/mol, energy change -10 ± 1 kcal/mol

C[C@:1]1([OH:2])[C@H]2CC[C@H:3]21 → C[C:1](C1CC[CH2:3]1)=[O:2] (rearrangement): broken C1–C3, O2–H4; formed C3–H4; activation energy 63 ± 1 kcal/mol, energy change -22 ± 1 kcal/mol

C1C[C@H]2[C@@H]1[C@@:2]2([CH3:1])[OH:3] → C1C[C@H]2[C@@H]1[C:2]2=[O:3].[CH4:1] (loss of methane): broken C1–C2, O3–H4; formed C1–H4; activation energy 98 ± 1 kcal/mol, energy change 23 ± 1 kcal/mol


C=C/C=C/N=[NH:1].F/[CH:2]=C1\NCS1 → C=C/C=C/[N-][NH:1][CH:2](F)C1=[NH+]CS1 (addition): formed N1–C2; activation energy 19 ± 1 kcal/mol, energy change 9 ± 2 kcal/mol


C=C(Br)/N=[C:1](\[Br:2])[NH:3]C → C=C(Br)N=[C:1]=[N:3]C.[BrH:2] (loss of hydrogen bromide): broken C1–Br2, N3–H4; formed Br2–H4; activation energy 32 ± 1 kcal/mol, energy change 21 ± 1 kcal/mol

C=C(Br)/[N:1]=C(\Br)[NH:2]C → C=C(Br)[NH:1]/C(Br)=[N:2]/C ([1,3] hydrogen shift): broken N2–H3; formed N1–H3; activation energy 49 ± 1 kcal/mol, energy change 2 ± 1 kcal/mol


CNCC[C@:1](C)([Br:2])[C@H:3](C)[SiH3] → CNCC/[C:1](C)=[C:3](\C)[SiH3].[BrH:2] (loss of hydrogen bromide): broken C1–Br2, C3–H4; formed Br2–H4; activation energy 40 ± 1 kcal/mol, energy change 18 ± 1 kcal/mol

CNC[CH2:1][C@](C)(Br)[C@H:2](C)[SiH3:3] → CNC[C@@H:1]([C@](C)(Br)[CH2:2]C)[SiH3:3] (rearrangement): broken C1–H4, C2–Si3; formed C1–Si3, C2–H4; activation energy 109 ± 1 kcal/mol, energy change 0 ± 1 kcal/mol

CNC[CH2:1][C@:2](C)(Br)[C@H:3](C)[SiH3] → CNC/[CH:1]=[C:2](\C)Br.C[CH2:3][SiH3] (fragmentation): broken C1–H4, C2–C3; formed C3–H4; activation energy 111 ± 1 kcal/mol, energy change 23 ± 1 kcal/mol


CC/[C:1](F)=N\C(CCS)=[S:2] → CC[C:1]1(F)N=C(CCS)[S:2]1 (ring closure (ring of 4)): formed C1–S2; activation energy 21 ± 1 kcal/mol, energy change 4 ± 1 kcal/mol

CC/[C:1](F)=N\C(=[S:2])[CH2:3]CS → CC[C@@H:1](F)/N=C1/[S:2][C@H:3]1CS (rearrangement): broken C3–H4; formed C1–H4, S2–C3; activation energy 62 ± 1 kcal/mol, energy change 15 ± 1 kcal/mol